Calculated relative energies of isomers, kcal/mol (gas phase, electronic energies; best shapes found; ±0.5 kcal/mol)

CC1=CC(S)OC1 < CC(/C=C\S)=C\O < C/C(=C/C=S)CO < C=C(/C=C/S)CO < CC1(CO)C=CS1 < C=C(C)/C=C\SO < CC1(/C=C\S)CO1
0.0, 6.7, 7.7, 10.3, 10.5, 17.6, 20.9